Loss of formaldehyde, calculated (electronic energies, gas phase; products apart; closed-shell steps only; from a machine-learned potential)

(reaction energy, barrier; kcal/mol)
CC(N)C(Cl)=C=NCO → C=O.C[C@H](N)[C@@H](Cl)C#N: -8.1 ± 0.6, 26.5 ± 0.6
CNC(C)(O)C(=O)OCO → C=O.CNC(C)(O)C(=O)O: +19.4 ± 0.7, 27.2 ± 0.7
O=NC(=S)CO → C=O.[O-]N=C=[SH+]: +14.6 ± 2.0, 31.3 ± 2.0
COC(C)(CCO)/N=C/Cl → C/C(CCO)=N\CCl.C=O: +14.9 ± 0.7, 45.9 ± 0.7
COC(C)(C)C#CP(C)C → C=O.CC(C)=C=CP(C)C: +12.0 ± 0.7, 47.3 ± 0.7
COC1NCC=C1C#CN → C=O.NC#CC1=CNCC1: +11.5 ± 0.7, 47.3 ± 0.7
O=C(Br)/C=N\CO → C=O.N=CC(=O)Br: +14.7 ± 0.5, 48.9 ± 0.5
O=C=C(F)C1OCC1=O → C=O.O=C1C=C(F)C1=O: -2.2 ± 0.6, 51.1 ± 0.7
CC(F)(CO)/C(F)=C/N → C/C(F)=C(\F)CN.C=O: +27.9 ± 0.6, 56.0 ± 0.6
CC(=O)OC(C)C(=C=O)CO → C=O.CC(=O)OC(C)C=C=O: +19.8 ± 0.5, 60.4 ± 0.4
C=C(C)P(OC)SC → C=C(C)PSC.C=O: +33.2 ± 0.6, 76.7 ± 0.6
COC(C)(CCO)/N=C/Cl → C=O.COC(C)(C)/N=C/Cl: +17.2 ± 0.7, 93.9 ± 0.7